Calculated reaction energies (gas phase, electronic energies; relative to separate molecules; products apart, ions in contact; closed-shell steps only)

From C1=C2CCSC12.NC(F)=C=CO

| product | reaction energy (eV) | kind |
|---|---|---|
| N=C(F)/C(=C\O)[C@@]12CCS[C@@H]1C2 | -3.94 ± 0.04 | addition |
| N[C@@](F)(/C=C\O)[C@@H]1C2=C1SCC2 | -1.79 ± 0.04 | addition |

From CC[C@@H](O)[C@H](N)CN

| product | reaction energy (eV) | kind |
|---|---|---|
| CC/C=C(/N)CN.O | 0.47 ± 0.02 | loss of water |
| C/C=C/C(N)CN.O | 0.64 ± 0.02 | loss of water |
| CC.NCC(N)C=O | 0.63 ± 0.02 | loss of ethane |
| CCC=O.NCCN | 0.74 ± 0.02 |  |
| C=N.CCC(O)CN | 1.04 ± 0.02 |  |
| CCC(O)C=N.CN | 0.88 ± 0.02 | loss of methylamine |

From C[C@@H]1[C@@H]2C[C@@]1(Cl)C2=O

| product | reaction energy (eV) | kind |
|---|---|---|
| C/C=C\CC(Cl)=C=O | -0.44 ± 0.03 |  |
| C=CC(C)C(Cl)=C=O | -0.42 ± 0.02 |  |
| C/C=C(/Cl)CC=C=O | -0.78 ± 0.02 |  |
| C=C(Cl)C(C)C=C=O | -0.78 ± 0.02 |  |

From O=C[C@@H]1OOCO[C@@H]1Cl

| product | reaction energy (eV) | kind |
|---|---|---|
| O=CO[C@H](Cl)[C@@H](O)C=O | -2.97 ± 0.03 |  |

From CCC(C)(O)N(C)F

| product | reaction energy (eV) | kind |
|---|---|---|
| C=NC(C)(O)CC.F | -1.30 ± 0.02 | loss of hydrogen fluoride |
| CCC(C)=O.CNF | 0.61 ± 0.02 |  |
| C=C(CC)N(C)F.O | 0.85 ± 0.02 | loss of water |
| C.CCC(=O)N(C)F | 0.18 ± 0.02 | loss of methane |
| C=C(O)CC.C=N.F | -0.28 ± 0.02 |  |

From CC[Si@@]1(C)[C@@H]2N[C@@]21C

| product | reaction energy (eV) | kind |
|---|---|---|
| CC/[Si](C)=C\C(C)=N | -1.04 ± 0.02 |  |
| CC[Si]1(C)C2[C-](C)[NH+]21 | 1.43 ± 0.02 | [1,2] shift of a group |
| CC/[Si](C)=C(\C)C=N | -0.87 ± 0.02 |  |
| CC[Si]1(C)CN=C1C | -1.56 ± 0.02 |  |
| C=[Si](CC)C1(C)CN1 | 0.19 ± 0.02 |  |

From C/C=[NH+]\C(C)(C)C

| product | reaction energy (eV) | kind |
|---|---|---|
| C/C=[NH+]\CC(C)C | 0.09 ± 0.02 |  |
| CC(C)=[NH+]C(C)C | -0.42 ± 0.02 | [1,3] shift of a group |
| C.CC=[N+]=C(C)C | 0.85 ± 0.02 | loss of methane |
| CC1[NH+](C)C1(C)C | 0.45 ± 0.02 |  |

From C=N/C=C(\C)C(C)(O)OC

| product | reaction energy (eV) | kind |
|---|---|---|
| C=N/C=C(\C)C(C)=O.CO | 0.38 ± 0.03 | loss of methanol |
| CO[C@@](C)(O)[C@@]1(C)C=NC1 | 0.42 ± 0.03 | ring closure (ring of 4) |
| C=N/C=C(\C)C(=C)OC.O | 0.64 ± 0.03 | loss of water |
| C=NC[C@@]1(C)O[C@@]1(C)OC | 0.65 ± 0.03 |  |
| C=N/C=C\C.COC(C)=O | -0.05 ± 0.03 |  |
| C/N=C/[C@@]1(C)O[C@@]1(C)OC | 0.47 ± 0.03 |  |

From CCC#COC.N#C[C@@H]1S[C@@H]1O

| product | reaction energy (eV) | kind |
|---|---|---|
| CC=C=C(OC)C(=N)[C@@H]1S[C@@H]1O | -1.13 ± 0.04 | addition |
| CC/C=C(/N=C=C1SC1O)OC | -0.52 ± 0.04 | addition |

From CCC1=C(S)CCC1C

| product | reaction energy (eV) | kind |
|---|---|---|
| CC[C@@H]1C(=S)CC[C@@H]1C | 0.00 ± 0.03 |  |
| C/C=C1\C(=S)CCC1C.[H][H] | 1.39 ± 0.03 | loss of hydrogen |
| C.C=C1C(=S)CCC1C | 0.73 ± 0.03 | loss of methane |
| CCC(=C=S)C(C)CC | 0.88 ± 0.03 |  |
| C.CCC1=CCC=C1S | 0.78 ± 0.03 | loss of methane |

From C#CON=C=O.OC1NC1(O)O

| product | reaction energy (eV) | kind |
|---|---|---|
| C#CO/N=C(\O)O[C@@]1(O)N[C@H]1O | -0.99 ± 0.04 | addition |

From CC1=C(O)C1ON

| product | reaction energy (eV) | kind |
|---|---|---|
| CC1=CC1O.N=O | 1.18 ± 0.09 |  |
| CC(=C=O)CON | -1.41 ± 0.02 |  |